Isomers, calculated energies in kcal/mol (gas phase, no zero-point energy; best shapes found)

isomer,energy
NC1C=C(F)C1=O,0.0
NC1=C(C(=O)F)C1,0.2 ± 0.5
[NH2+]=C1CC(F)=C1[O-],12.5 ± 0.5
C/C(F)=C(/[O-])C#[NH+],31.2 ± 0.5
N[C]CC(F)=C=O,40.9 ± 0.6

isomer,energy
CC1=NCOC1=C=O,0.0
C=C1NCOC1=C=O,14.1 ± 0.6
C=C(C#CO)NC=O,15.7 ± 0.6
C=c1[nH+]co/c1=C/[O-],16.0 ± 0.6
C=NC(=C)C(O)=C=O,18.1 ± 0.6

isomer,energy
NC(=O)/C=C/Cl,0.0
NC1=CC(Cl)O1,36.4 ± 0.4
NC1(Cl)C=CO1,40.8 ± 0.4
N[C]C(Cl)C=O,49.5 ± 0.4

isomer,energy
C=C1CC=N[OH+]1,0.0
C#CC/C=[NH+]\O,4.3 ± 0.4
C#CC/C=N\[OH2+],25.8 ± 0.4

isomer,energy
C=C(C)/N=C(\F)CO,0.0
C=C(CF)C(=N)CO,4.4 ± 0.6
CC1(CF)N=C1CO,26.4 ± 0.6
C[C@]1(CF)C(=N)[C@@H]1O,28.2 ± 0.6

isomer,energy
CC/C(F)=C/CN=C=O,0.0
CC[C@]1(F)C[C@H]1N=C=O,9.5 ± 0.6
C=CC(F)(CC)OC#N,20.5 ± 0.6

isomer,energy
CC1=CC=C(C)SC(O)C1,0.0
CC1=CC[C@]2(C)C[C@@H](O2)S1,7.8 ± 0.7
C=C(C)C/C=C(/C)SC=O,8.2 ± 0.7
C=CS/C(C)=C\CC(C)=O,9.9 ± 0.7
CC(=S)/C=C\C(C)CC=O,10.7 ± 0.7

isomer,energy
CCC(=S)CC(C)C=O,0.0
C=C1C[C@H](C)[C@H](OC)S1,2.6 ± 0.6
C=C(CC(C)C=O)SC,4.3 ± 0.6
C=CCC(C)C(=S)OC,7.8 ± 0.6
CO/C=C(/C)CC(C)=S,17.6 ± 0.6
C=C(S)C/C(C)=C\OC,24.1 ± 0.6
C=CC(OC)SC(=C)C,27.5 ± 0.6

isomer,energy
CS/C(CF)=[NH+]\O,0.0
C[SH+]/C(CF)=N\O,19.5 ± 0.5
CS/C(CF)=N\[OH2+],29.5 ± 0.5

isomer,energy
COC1=COC(=O)C1=S,0.0
COC1=COC(=S)C1=O,9.3 ± 0.7
CO/C(C=O)=C1\OC1=S,47.5 ± 0.7
C=[O+]c1coc([S-])c1O,48.8 ± 2.1